Computed reactant, transition state and product (electronic energies, gas phase; machine-learned potential, ±0.03 eV)

O=C(O)COC(=S)CS → OC1(O)CO/C(=C\S)S1

Start (Å)
C -0.65 -1.49 1.51
C -0.71 -0.31 0.58
S -2.08 0.27 -0.08
O 0.52 0.17 0.38
C 0.68 1.24 -0.53
S 0.26 -1.04 3.03
C 0.56 0.74 -1.95
O 0.54 -0.41 -2.29
O 0.52 1.79 -2.80
H -1.66 -1.79 1.75
H -0.13 -2.29 0.99
H 1.68 1.62 -0.37
H -0.06 2.02 -0.35
H -0.40 -1.88 3.82
H 0.49 1.42 -3.69

Saddle point (Å), 2.20 eV above the start
C -0.64 -1.14 1.33
C -0.91 0.15 0.90
S -2.16 0.61 -0.11
O 0.19 0.99 1.01
C 0.52 1.54 -0.25
S 0.76 -1.47 2.38
C 0.28 0.50 -1.31
O 0.47 -0.73 -1.10
O 0.17 0.94 -2.54
H -1.46 -1.84 1.35
H 0.02 -1.04 -0.07
H 1.60 1.75 -0.22
H -0.03 2.44 -0.49
H 0.68 -2.80 2.26
H 0.09 0.17 -3.13

Product (Å), 0.80 eV from the start
C -0.85 -0.94 1.97
C -0.49 -0.29 0.86
S -1.46 -0.19 -0.61
O 0.69 0.38 0.76
C 0.76 1.19 -0.39
S 0.11 -0.85 3.44
C 0.02 0.48 -1.51
O 0.76 -0.55 -2.10
O -0.30 1.38 -2.49
H -1.78 -1.49 1.98
H 0.63 -1.36 -1.59
H 1.80 1.32 -0.65
H 0.28 2.16 -0.22
H -0.20 -2.07 3.87
H -0.41 0.89 -3.31

Changing bonds at start, saddle and product (Å; atoms numbered as listed): C1–H11 1.09, 1.56, 3.88; S3–C7 3.27, 2.72, 1.85; O8–H11 3.84, 1.16, 0.96